Calculated reactions, lowest barriers found (gas phase, electronic energies; reactants and products apart; closed-shell steps only; machine-learned potential)

Reactant: C=C=NSC=O.F/C=C\CNS
Product: C=CN(SC=O)C(F)/C=C\NS
Barrier: 142 ± 4 kJ/mol
Reaction energy: -137 ± 4 kJ/mol

Reactant: C=C=NSC=O.F/C=C\CNS
Product: C/C(=N/SC=O)SNC/C=C\F
Barrier: 146 ± 4 kJ/mol
Reaction energy: -173 ± 4 kJ/mol

Reactant: C=C=NSC=O.F/C=C\CNS
Product: C=C=NS.O=CSNC/C=C\F
Barrier: 170 ± 4 kJ/mol
Reaction energy: -8 ± 4 kJ/mol

Reactant: C=C=NSC=O.F/C=C\CNS
Product: O=CS/N=C/CC(F)/C=C/NS
Barrier: 176 ± 4 kJ/mol
Reaction energy: -165 ± 4 kJ/mol

Reactant: C=C1CC(=O)C1F
Product: C=C=C.O=C=CF
Barrier: 253 ± 2 kJ/mol
Reaction energy: 202 ± 2 kJ/mol

Reactant: C=C1CC(=O)C1F
Product: CC1=CC(=O)C1F
Barrier: 275 ± 2 kJ/mol
Reaction energy: -34 ± 2 kJ/mol

Reactant: C=C1CC(=O)C1F
Product: C=C1CC1(F)C=O
Barrier: 275 ± 2 kJ/mol
Reaction energy: 65 ± 2 kJ/mol

Reactant: C=C1CC(=O)C1F
Product: C=C=CF.C=C=O
Barrier: 277 ± 2 kJ/mol
Reaction energy: 146 ± 2 kJ/mol

Reactant: C=C1CC(=O)C1F
Product: O=C1C=C(CF)C1
Barrier: 283 ± 2 kJ/mol
Reaction energy: -17 ± 2 kJ/mol

Reactant: C=C1CC(=O)C1F
Product: C=C1C=C(O)C1F
Barrier: 314 ± 2 kJ/mol
Reaction energy: 27 ± 2 kJ/mol

Reactant: C[C@H](CSO)[C@H]1O[C@@H]1F
Product: CC(CSO)CC(=O)F
Barrier: 274 ± 9 kJ/mol
Reaction energy: -152 ± 3 kJ/mol

Reactant: C[C@H](CSO)[C@H]1O[C@@H]1F
Product: CC(CSO)C(=O)CF
Barrier: 279 ± 9 kJ/mol
Reaction energy: -80 ± 3 kJ/mol